Computed activation energies (gas phase, electronic energies; closed-shell steps only; machine-learned potential)

C[C@@H]1NN=[C:1]2[O:2][CH2:3][C@:4]2(C)O1>>CC(NN=[C:1]=[O:2])O[C:4](C)=[CH2:3]
broken C1–C4, O2–C3
Ea = 45.9 ± 0.7 kcal/mol

C[C@@H:1]1[NH:2]N=C2OC[C@:3]2(C)[O:4]1>>C[C:3]1=C(N=[NH:2])OC1.C[CH:1]=[O:4]
broken C1–N2, C3–O4
Ea = 47.9 ± 0.7 kcal/mol

C[C@@H]1NN=[C:1]2[O:2][CH2:3][C@:4]2(C)O1>>CC1NN=[C:1]=[C:4](C)O1.[O:2]=[CH2:3]
broken C1–O2, C3–C4
Ea = 72.7 ± 0.7 kcal/mol


CC[N:1]([CH2:2]CF)[CH2:3]C(C#N)=[O:4]>>CC/[N:1]=[CH:2]\CF.N#CC(=[CH2:3])[OH:4]
broken N1–C3, C2–H5; formed O4–H5
Ea = 63.6 ± 0.8 kcal/mol


O[C@@:1]12C[C@:4]1(Cl)[CH2:3][CH2:2]2>>O[C:1](C[C:4](Cl)=[CH2:3])=[CH2:2]
broken C1–C4, C2–C3
Ea = 56.7 ± 2.1 kcal/mol

O[C@@]12C[C@:3]1([Cl:4])[CH2:2][CH2:1]2>>O[C@@]12C[C@@:3]1([CH2:2][Cl:4])[CH2:1]2
broken C1–C2, C3–Cl4; formed C1–C3, C2–Cl4
Ea = 81.0 ± 2.1 kcal/mol

Cl[C@@]12C[C@:2]1([OH:1])[CH2:3]C2>>ClC1(C[CH3:3])C[C:2]1=[O:1]
broken O1–H4, C2–C3; formed C3–H4
Ea = 82.8 ± 0.5 kcal/mol


CC[CH:2](/C=[CH:1]/C)[O:3]C#[N:4]>>CC/[CH:2]=C\[CH:1](C)[N:4]=C=[O:3]
broken C2–O3; formed C1–N4
Ea = 17.8 ± 0.6 kcal/mol

C/C=C/[CH:1]([CH2:2]C)[O:3]C#[N:4]>>C(=[O:3])=[NH:4].C/C=C/[CH:1]=[CH:2]/C
broken C1–O3, C2–H5; formed N4–H5
Ea = 30.3 ± 0.6 kcal/mol

C/C=[CH:1]/[CH:2](CC)[O:3]C#[N:4]>>C(=[O:3])=[NH:4].CC=[C:1]=[CH:2]CC
broken C1–H5, C2–O3; formed N4–H5
Ea = 44.0 ± 0.6 kcal/mol

CC[CH:3](/[CH:2]=[CH:1]/C)[O:4]C#[N:5]>>CC[C@@H:3]1[C@H:1](C)[C@H:2]1[N:5]=C=[O:4]
broken C3–O4; formed C1–C3, C2–N5
Ea = 44.7 ± 0.6 kcal/mol

C/[CH:1]=C/[CH:2](OC#N)[CH2:3][CH3:4]>>C[CH2:1]/C=[CH:2]/OC#N.[CH2:3]=[CH2:4]
broken C2–C3, C4–H5; formed C1–H5
Ea = 67.4 ± 0.6 kcal/mol


CC(O)(C[O:2]C)[OH2+:1]>>CC(O)(C[OH+:2]C)[OH:1]
broken O1–H3; formed O2–H3
Ea = 0.8 ± 0.3 kcal/mol

COC[C:1](C)(O)[OH2+:2]>>COC[C:1](C)=[OH+].[OH2:2]
broken C1–O2
Ea = 2.5 ± 0.3 kcal/mol

COC[C:1](O)([OH2+:2])[CH3:3]>>COC[C:1](O)=[OH+:2].[CH4:3]
broken C1–C3, O2–H4; formed C3–H4
Ea = 61.5 ± 0.3 kcal/mol


CC[C@@H](CNN)[C@@H:1]([NH2:2])[Cl:3]>>CCC(CNN)[CH:1]=[NH:2].[ClH:3]
broken C1–Cl3, N2–H4; formed Cl3–H4
Ea = 24.0 ± 0.7 kcal/mol

CC[C@H]([C@@H](N)Cl)[CH2:1][NH:2][NH2:3]>>CC[C@H]([C@@H](N)Cl)[CH:1]=[NH:2].[NH3:3]
broken C1–H4, N2–N3; formed N3–H4
Ea = 69.5 ± 0.7 kcal/mol

CC[C@@H:1](CNN)[C@@H:2]([NH2:3])[Cl:4]>>CC/[C:1](CNN)=[CH:2]/[NH2:3].[ClH:4]
broken C1–H5, C2–Cl4, N3–H6; formed N3–H5, Cl4–H6
Ea = 76.2 ± 0.6 kcal/mol